Computed reactions, easiest found (gas phase, no zero-point energy)

{"reactant": "O=C=NN=C=C1NO1", "reactions_kcal_mol": [{"product": "N#COC1(C#N)NO1", "barrier": 14.3, "reaction_energy": -38.5, "error": 0.6, "type": "[3,3] sigmatropic shift"}, {"product": "O=C=[N+]=NC#CN[O-]", "barrier": 38.6, "reaction_energy": -5.5, "error": 2.1, "type": "ring opening"}, {"product": "O=C=N/N=C1N=C/1O", "barrier": 51.5, "reaction_energy": -55.6, "error": 2.1}]}